Calculated relative energies of isomers, kcal/mol (electronic energies, gas phase; best shapes found; from a machine-learned potential)

[O-]CC(Br)c1ccccc1  0.0
OC[C-](Br)c1ccccc1  4.9 ± 0.7
OCC(Br)c1[c-]cccc1  14.8 ± 0.7
OCC(Br)c1c[c-]ccc1  27.4 ± 0.7
Br[CH-]COc1ccccc1  27.8 ± 0.7

C=C[Si@@H]1SC[C@H]1N  0.0
CC[Si@@]12N[C@@H]1CS2  3.0 ± 0.5
[NH2+]=CC[Si]1([S-])CC1  7.1 ± 0.5
NC1CS[Si]12CC2  9.0 ± 0.5
NC(CS)=[Si]1CC1  51.3 ± 0.5

CCC(=N)C(C(C)=O)=C(C)C  0.0
C=C(C)/C(C(=N)CC)=C(/C)O  8.8 ± 0.8
C=C(O)C(C(=N)CC)=C(C)C  11.4 ± 0.8

CC(=S)C1(C)COC(C)=N1  0.0
C=C1NC(C)(C(C)=S)CO1  17.1 ± 0.7
C=CNC(C)(C=O)C(C)=S  24.2 ± 0.7

O=c1cccc(Br)[nH]1  0.0
O=C1N=C(Br)[C@@H]2C[C@H]12  29.2 ± 0.6
O=C=NC(Br)C1C=C1  62.7 ± 0.6
OC1=C2CC2C(Br)=N1  72.0 ± 0.6
BrC1=CCC2OC2=N1  77.1 ± 0.6

OCN[C@@H]1CCP[C@@H]1F  0.0
OC/N=C(/CF)CCP  16.2 ± 0.6
OCN/C(=C/F)CCP  18.8 ± 0.6

CO[C@@H](N)[C@@](C)(O)/C(N)=C\O  0.0
CO[C@@H](N)[C@@](C)(O)C(=N)CO  0.4 ± 0.8
CO[C@@H](N)[C@@](C)(O)C(=[NH2+])C[O-]  30.4 ± 0.8
CO[C@@H](N)[C@@](C)(O)/C([NH3+])=[C-]\O  63.7 ± 0.8

CCOC(=O)C(C)(Cl)CO  0.0
CCO[C@@]1(O)OC[C@]1(C)Cl  23.0 ± 0.7
CCO[C@@]1(O)OC[C@@]1(C)Cl  25.0 ± 0.7

Cl[SiH2]c1ccccc1  0.0
Cl[SiH]=C1C=CCC=C1  48.3 ± 0.6
Cl[Si@@H]1C2=CCC=C[C@@H]21  56.5 ± 0.6

C/C(C=N)=C\[C]N=N  0.0
CC(=C=C=NN)C=N  3.2 ± 0.6
CC1=C=C([N-]N)[NH+]=C1  5.0 ± 2.1